Isomers by computed energy, eV (electronic energies, gas phase; best shapes found; machine-learned potential, ±0.02 eV)

| isomer | energy |
|---|---|
| CC(=S)C(O)P | 0.00 |
| C[C@]1(S)P[C@@H]1O | 0.20 |
| C=C(S)C(O)P | 0.33 |

| isomer | energy |
|---|---|
| C/P=C(C)\C=C\F | 0.00 |
| C/P=C(C)/C=C\F | 0.05 |
| CC1=P(C)=C1CF | 0.54 |
| CPC(C)=C=CF | 0.76 |

| isomer | energy |
|---|---|
| N/N=C/C#CC(N)=O | 0.00 |
| N=C(O)C#C/C=N/N | 0.48 |
| N=NC=C=CC(=N)O | 0.62 |
| N/N=C/C=C1N=C/1O | 1.35 |

| isomer | energy |
|---|---|
| C/C=C/C=C=C=NCP | 0.00 |
| C=CC1C/C1=C\N1CP1 | 0.28 |
| C/C=C/CC#CN1CP1 | 0.29 |
| C/C=C/C/C=[C-]\[N+]1=PC1 | 0.86 |

| isomer | energy |
|---|---|
| CC/C(N)=C(/C)C(=O)CC=O | 0.00 |
| C=C1C(=O)[C@H](C)O[C@@]1(N)CC | 0.10 |
| C=COC(N)(CC)C(C)=C=O | 1.10 |

| isomer | energy |
|---|---|
| CC(=S)N(C)CC(C)CO | 0.00 |
| C[C@H]1CO[C@@](C)(S)N(C)C1 | 0.27 |
| C=C(C)CN(C)C(C)(O)S | 0.82 |
| CC1COC(C)([S-])[NH+](C)C1 | 0.82 |

| isomer | energy |
|---|---|
| C/N=C/C(O)F | 0.00 |
| CNC(F)C=O | 0.09 |
| C/N=C\C(O)F | 0.31 |
| CN1[C@H](O)[C@H]1F | 1.01 |
| C/[N+](=C/O)[CH-]F | 2.18 |

| isomer | energy |
|---|---|
| SNC1CCOC1 | 0.00 |
| N=CCCOCS | 0.09 |
| CCOC/C=N/S | 0.45 |
| C=CC(CO)NS | 0.47 |
| CCOC/C=[NH+]\[S-] | 0.71 |

| isomer | energy |
|---|---|
| CC1=CCCOC1(C)Br | 0.00 |
| CC1=CCCOC1CBr | 0.35 |
| C=C/C=C(/C)C(C)(O)Br | 0.68 |

| isomer | energy |
|---|---|
| CC1(CC(=O)O)CCNC1=S | 0.00 |
| CC1(CC(=O)O)CCN=C1S | 0.56 |
| CC1(C=S)CC=NC(O)(O)C1 | 1.50 |
| CC12CCN(C1=S)C(O)(O)C2 | 1.58 |